Loss of ethane: 11 computed examples (electronic energies, gas phase; products apart; closed-shell steps only; machine-learned potential)

(reaction energy; kcal/mol)
CC/C=N\N | CC.[C-]#[N+]N | +32.8 ± 0.4
CCC(CC)C(C)(C)S | C/C=C/C(C)(C)S.CC | +17.5 ± 0.6
CCOC(Cl)CCN | CC.NCCC(=O)Cl | -2.5 ± 0.6
CCO[SiH](N)C(C)(C)C | CC.CC(C)(C)[Si](N)=O | +14.8 ± 0.6
C/C=C/C(N)(S)CC | C/C=C/C(N)=S.CC | +1.1 ± 0.6
CC[Si@@H](S)[C@](C)(F)S | CC.CC(F)(S)[SiH]=S | +28.1 ± 0.6
CCP1CC(Cl)=C1Br | CC.ClC1=C(Br)P=C1 | +51.1 ± 0.6
CC/C=N\N | C#[N+][NH-].CC | +44.9 ± 0.3
C=C1OCCC1(O)CC | C=C1OCCC1=O.CC | +12.1 ± 0.4
CCC(C)(C)SCC(C)OC | C=C(C)SCC(C)OC.CC | +20.4 ± 0.8
C=C(CCF)C(N)CC | C=C(C=N)CCF.CC | +13.9 ± 0.6